Easiest reactions found, calculated (electronic energies, gas phase; reactants and products apart; closed-shell steps only; machine-learned potential)

From Fc1noson1Cl.N[C@]12C[C@]1(P)C2
  F.O=S1ON=C(NC23CC2(P)C3)N1Cl   ΔE -74.3 ± 1.0 kcal/mol, barrier 29.1 ± 1.0 kcal/mol
  F[C@@]1(N[C@]23C[C@@]2(P)C3)NOSON1Cl   ΔE -17.2 ± 1.0 kcal/mol, barrier 33.8 ± 1.0 kcal/mol


From CC1=CC=C=C1N
  CC1=CC=CC1=N   ΔE -61.9 ± 2.1 kcal/mol, barrier 18.8 ± 2.1 kcal/mol
  CC1=C(N)C=C=C1   ΔE -1.5 ± 2.1 kcal/mol, barrier 54.9 ± 2.1 kcal/mol
  CC1=C(N)C#CC1   ΔE 20.4 ± 2.1 kcal/mol, barrier 60.6 ± 2.1 kcal/mol
  C=C1C=CC=C1N   ΔE -59.8 ± 2.1 kcal/mol, barrier 68.8 ± 2.1 kcal/mol
  C=C1C(N)=C2CC12   ΔE 12.8 ± 2.1 kcal/mol, barrier 72.2 ± 2.1 kcal/mol


From CN1C=C1CC=S
  C/N=C1/[CH-][S+]=CC1   ΔE -47.3 ± 0.5 kcal/mol, barrier 15.2 ± 0.6 kcal/mol
  C=C=CN(C)C=S   ΔE -52.4 ± 0.5 kcal/mol, barrier 26.2 ± 2.1 kcal/mol
  C[C@@H]1CC2=N[C@@H]2S1   ΔE -44.1 ± 0.5 kcal/mol, barrier 63.9 ± 0.5 kcal/mol


From CCC/C(C)=C(\C)SC
  C=C.C=C(C)C(C)SC   ΔE 27.1 ± 0.6 kcal/mol, barrier 60.4 ± 0.6 kcal/mol
  C.C=C(CCC)C(C)=S   ΔE 12.8 ± 0.6 kcal/mol, barrier 67.0 ± 0.6 kcal/mol
  CSC(C)C1(C)CCC1   ΔE 4.7 ± 0.6 kcal/mol, barrier 98.8 ± 0.6 kcal/mol


From CCC[C@@]1(F)C[C@@H](OC)N1
  CCCC1=NC(OC)C1.F   ΔE 15.8 ± 0.7 kcal/mol, barrier 42.0 ± 0.7 kcal/mol
  CCCC1(F)CC=N1.CO   ΔE 22.6 ± 0.7 kcal/mol, barrier 61.8 ± 0.7 kcal/mol
  C=C(F)CCC.COC=N   ΔE 11.3 ± 0.7 kcal/mol, barrier 68.9 ± 2.1 kcal/mol
  C=COC.CCCC(=N)F   ΔE 11.8 ± 0.7 kcal/mol, barrier 69.8 ± 0.7 kcal/mol


From O=C=C(S)N(O)CO
  O.O=C1S/C1=N/CO   ΔE -21.5 ± 0.6 kcal/mol, barrier 34.3 ± 0.6 kcal/mol
  OC1=C(S)N(O)CO1   ΔE -10.9 ± 0.6 kcal/mol, barrier 46.0 ± 0.6 kcal/mol
  C=O.O=C/C(S)=N\O   ΔE 5.7 ± 0.6 kcal/mol, barrier 48.8 ± 0.6 kcal/mol
  O=C1OCN(O)C1S   ΔE -29.1 ± 0.6 kcal/mol, barrier 51.2 ± 0.6 kcal/mol
  O=C1ON(CO)C1S   ΔE -18.6 ± 0.6 kcal/mol, barrier 60.4 ± 0.6 kcal/mol


From C=C1CCNSC1C(C)=O
  CC(=O)/C=C(/C)CCN=S   ΔE 28.6 ± 2.1 kcal/mol, barrier 48.7 ± 0.7 kcal/mol
  C=C(O)C1SNCCC1=C   ΔE 14.1 ± 0.7 kcal/mol, barrier 76.0 ± 0.7 kcal/mol
  C[C@@H]1OCC2=CCNS[C@H]21   ΔE 8.5 ± 0.7 kcal/mol, barrier 86.7 ± 2.1 kcal/mol


From C=C/C(OC)=C(\C)F
  COC1=CCC1(C)F   ΔE 0.4 ± 0.6 kcal/mol, barrier 38.6 ± 0.6 kcal/mol
  C=C(F)/C(=C\C)OC   ΔE -0.7 ± 0.6 kcal/mol, barrier 43.3 ± 0.6 kcal/mol
  C=O.CC=C=C(C)F   ΔE 24.7 ± 0.6 kcal/mol, barrier 63.2 ± 0.6 kcal/mol
  C=C=C(C=C)OC.F   ΔE 24.5 ± 0.6 kcal/mol, barrier 74.1 ± 0.6 kcal/mol